[R]NC(C)=O with silane: computed barriers for 8 substituents R (gas phase, electronic energies; reactants and products apart; closed-shell steps only; lowest routes found; from a machine-learned potential, ±2 kJ/mol)

R = hydroxy: CC(=O)NO.[SiH4] → CC(=O)N(O)[SiH3].[H][H]

R,barrier / kJ/mol,reaction energy / kJ/mol
hydroxy,217,-25
H,219,-35
fluoro,222,-31
hydroxymethyl,226,-21
propynyl,228,-44
trifluoromethoxy,230,-30
difluoromethyl,241,-26
dihydroxyboryl,253,-7